Lowest calculated barriers found (gas phase, no zero-point energy; products apart)

Reactant: CCC(N)=C=C=COC#N
Product: C#C/C(N=C=O)=C(\N)CC
Barrier: 23.0 ± 0.7 kcal/mol
Reaction energy: -39.2 ± 0.7 kcal/mol

Reactant: CCC(N)=C=C=COC#N
Product: CCC(=N)C=C=COC#N
Barrier: 49.2 ± 0.7 kcal/mol
Reaction energy: -8.6 ± 0.7 kcal/mol

Reactant: CCC(N)=C=C=COC#N
Product: CCC(N)=C=C(C#N)C=O
Barrier: 50.0 ± 2.1 kcal/mol
Reaction energy: -34.8 ± 0.7 kcal/mol

Reactant: CSC1CCC=C1Br
Product: BrC1=CCCC1.C=S
Barrier: 44.7 ± 0.6 kcal/mol
Reaction energy: 27.5 ± 0.6 kcal/mol

Reactant: CSC1CCC=C1Br
Product: BrC1=CCC=C1.CS
Barrier: 50.4 ± 0.6 kcal/mol
Reaction energy: 20.4 ± 0.6 kcal/mol

Reactant: CSC1CCC=C1Br
Product: CSC1=CCCC1Br
Barrier: 71.3 ± 2.1 kcal/mol
Reaction energy: -3.4 ± 0.6 kcal/mol

Reactant: COC12CN1C2
Product: C=NC(=C)OC
Barrier: 37.1 ± 0.5 kcal/mol
Reaction energy: -31.1 ± 0.4 kcal/mol

Reactant: COC12CN1C2
Product: COCC1=NC1
Barrier: 72.5 ± 2.1 kcal/mol
Reaction energy: -6.8 ± 0.4 kcal/mol

Reactant: COC12CN1C2
Product: COC1(C)C=N1
Barrier: 77.0 ± 2.0 kcal/mol
Reaction energy: -12.6 ± 0.4 kcal/mol

Reactant: COC12CN1C2
Product: C=C(C=N)OC
Barrier: 80.2 ± 0.5 kcal/mol
Reaction energy: -34.6 ± 0.4 kcal/mol

Reactant: COC12CN1C2
Product: CCC12CN1O2
Barrier: 101.3 ± 2.0 kcal/mol
Reaction energy: 16.8 ± 0.4 kcal/mol

Reactant: CCCC(O)(OCO)SC
Product: CCCC(=O)OCO.CS
Barrier: 35.7 ± 0.7 kcal/mol
Reaction energy: -5.9 ± 0.7 kcal/mol

Reactant: CCCC(O)(OCO)SC
Product: C=O.CCCC(O)(O)SC
Barrier: 48.4 ± 0.7 kcal/mol
Reaction energy: 16.6 ± 0.7 kcal/mol

Reactant: CCCC(O)(OCO)SC
Product: CC/C=C(/OCO)SC.O
Barrier: 65.4 ± 0.7 kcal/mol
Reaction energy: 19.4 ± 0.7 kcal/mol

Reactant: CCCC(O)(OCO)SC
Product: CC/C=C(\OCO)SC.O
Barrier: 67.1 ± 0.7 kcal/mol
Reaction energy: 19.4 ± 0.7 kcal/mol

Reactant: CCCC(O)(OCO)SC
Product: CCC.CSC(=O)OCO
Barrier: 85.3 ± 0.7 kcal/mol
Reaction energy: -7.2 ± 0.7 kcal/mol